Calculated reaction energies (gas phase, electronic energies; relative to separate molecules; products in contact; ±0.7 kcal/mol)

N#CCC(N)=O.[CH2-][S+](C)C

| product | reaction energy (kcal/mol) |
|---|---|
| C[S+](C)C.N#C/C=C(/N)[O-] | -14.5 |
| CS1(C)#[N+]/C(=C(\N)[O-])CC1 | -9.6 |